[1,2] hydrogen shift, calculated (gas phase, electronic energies; closed-shell steps only)

(reaction energy, barrier; kJ/mol)
- C=NCSN → [CH2-]/[NH+]=C/SN: +103 ± 1, 308 ± 1
- PC=C=C1NN1 → PC=C=C1[N-][NH2+]1: +84 ± 2, 192 ± 2
- NN1CCNNC1 → N[NH+]1[CH-]CNNC1: +244 ± 2, 343 ± 2
- NPC[NH2+]S/N=C/[S-] → NPCN[SH+]/N=C/[S-]: +15 ± 2, 183 ± 2
- C=C(OC)C(C)/N=C/C → C=C(OC)[C-](C)/[NH+]=C/C: +99 ± 3, 304 ± 3
- NC=C=CC(=O)O → [NH2+]=C=C/C=C(\[O-])O: +66 ± 2, 210 ± 2
- N#CC1=NNCN1 → N#CC1=[NH+]C[N-]N1: +101 ± 2, 275 ± 2
- CC#COC(=O)C#N → C=C[C]OC(=O)C#N: +115 ± 2, 293 ± 2
- CN(PC=N)C(C)(N)NO → CN(PC=N)C(C)(N)[NH2+][O-]: +56 ± 3, 204 ± 3
- CC1=CC(=S)C(C)S[SiH2]1 → C[C@H]1C=C([S-])[C@@H](C)[S+]=[SiH]1: +170 ± 9, 233 ± 9
- COC1=CO[C@H]2C[C@@H]12 → CO[C@@H]1[C]O[C@H]2C[C@@H]12: +181 ± 1, 277 ± 1
- N/C=C(\F)S → N[C]C(F)S: +127 ± 1, 257 ± 1